Calculated relative energies of isomers, kJ/mol (electronic energies, gas phase; best shapes found; ±2 kJ/mol)

| isomer | energy |
|---|---|
| C=CC#C/C(N)=C/N | 0 |
| C=CC=C=C([NH-])C=[NH2+] | 132 |
| NC1=C=C=CCC1N | 143 |
| CC=C=C=C(N)[C]N | 167 |